Calculated reactions (gas phase, no zero-point energy; relative to separate molecules; closed-shell steps only; machine-learned potential)

From CC(C)(N)/C=C(\C#N)CO

| product | barrier (kcal/mol) | kind |
|---|---|---|
| CC1(C)NC1C(=C=N)CO | 69.4 ± 0.7 |  |
| C=C(C#N)CO.CC(C)=N | 71.8 ± 0.7 |  |

---

From C=C(CNP)N=C=N

| product | barrier (kcal/mol) | kind |
|---|---|---|
| C/C(CN[PH-])=N/C#[NH+] | 40.8 ± 0.6 | [1,5] hydrogen shift |
| C=C(C)N=C=N.N=P | 41.0 ± 0.6 |  |
| C/C(CNP)=N\C#N | 47.7 ± 0.6 | [1,5] hydrogen shift |
| C=C1CN(P)C(=N)N1 | 59.5 ± 0.6 |  |
| C#CCNP.N#CN | 63.0 ± 0.6 |  |

---

From CO[C@@]1(C)CC[C@@H]1S

| product | barrier (kcal/mol) | kind |
|---|---|---|
| COC(C)CCC=S | 63.3 ± 0.6 |  |
| CCC(C)(C=S)OC | 70.0 ± 0.6 |  |
| C=C1CCC1S.CO | 72.5 ± 0.6 | loss of methanol |
| C=C(C)OC.C=CS | 74.2 ± 2.1 | retro-[2+2] cycloaddition |
| COC1(C)C=CC1.S | 81.3 ± 2.1 | loss of hydrogen sulfide |
| C=[O+][C-](C)CCCS | 81.3 ± 0.6 |  |

---

From CC1=CC/C1=N\N

| product | barrier (kcal/mol) | kind |
|---|---|---|
| C=CC(C)=C=NN | 37.8 ± 0.5 | ring opening |
| C/C=C(/C)[C]N=N | 67.5 ± 0.5 |  |
| CC1=C(N=N)CC1 | 76.8 ± 0.5 | [1,5] hydrogen shift |
| CC1=CC=C1NN | 105.2 ± 0.5 | [1,3] hydrogen shift |

---

From BrC1=CCS1.CCCC=C=S

| product | barrier (kcal/mol) | kind |
|---|---|---|
| CCC/C=C(/[S-])C1C[S+]=C1Br | 23.3 ± 2.1 | addition |
| CCCC#CSC1(Br)CCS1 | 32.5 ± 0.8 | addition |
| CCC/C=C(\S)C1C=C(Br)S1 | 50.1 ± 0.8 | addition |

---

From C=C1NC1CO.C[SiH2]C(=S)Cl

| product | barrier (kcal/mol) | kind |
|---|---|---|
| C[SiH2][C@@](S)(Cl)CC1=N[C@@H]1CO | 6.2 ± 0.8 | addition |
| C/[SiH]=C(\Cl)S[C@@]1(C)N[C@@H]1CO | 27.5 ± 0.8 | addition |
| C=C1NC1CO[SiH2]C.S=CCl | 30.1 ± 0.8 |  |

---

From C=C1C[Si]1(C)N.CN(C)P

| product | barrier (kcal/mol) | kind |
|---|---|---|
| CN(C)P[C@@]1(C)C[Si@@]1(C)N | 37.0 ± 0.7 | addition |
| C.C=[C-]/C=[Si](\N)[N+](C)(C)P | 87.3 ± 0.8 |  |

---

From C=NCC(C)C(C)(C)CO

| product | barrier (kcal/mol) | kind |
|---|---|---|
| C=CC(C)(C)CO.C=NC | 57.6 ± 0.7 |  |
| C=C(C)C(C)(C)CO.C=N | 63.8 ± 0.7 |  |
| C[C@@H]1CNCC[C@]1(C)CO | 94.7 ± 0.7 |  |
| C=NCC(C)C(C)C.C=O | 94.7 ± 0.7 | loss of formaldehyde |
| C=N/C=C\C.CC(C)CO | 102.3 ± 0.7 |  |

---

From C#C[SiH](N=C)C(=O)CC

| product | barrier (kcal/mol) | kind |
|---|---|---|
| C#C[SiH]1NCO/C1=C\C | 51.6 ± 0.6 |  |
| C#C/[Si](N=C)=C(\O)CC | 59.2 ± 0.6 | [1,3] hydrogen shift |
| C#C[Si@@]1(N=C)O[C@H]1CC | 61.8 ± 0.6 |  |
| C#C/[Si]([NH+]=C)=C(\[O-])CC | 65.0 ± 0.7 | [1,2] hydrogen shift |

---

From CNNC(/C=N/N)=C1CC1

| product | barrier (kcal/mol) | kind |
|---|---|---|
| C=C1CN(N)C=C1NNC | 44.3 ± 0.7 | [1,5] shift of a group |
| C=N.N=C(/C=N/N)C1CC1 | 48.4 ± 0.8 |  |
| CNNC(CN=N)=C1CC1 | 74.3 ± 0.7 | [1,3] hydrogen shift |

---

From NOC1CN1C(=O)O

| product | barrier (kcal/mol) | kind |
|---|---|---|
| NOC1CN=C(O)O1 | 35.4 ± 0.6 | [1,3] shift of a group |
| NN(CC=O)C(=O)O | 45.3 ± 2.1 |  |
| NOC/C=N\C(=O)O | 45.9 ± 0.6 |  |
| NO/C=C/N=C(O)O | 48.9 ± 0.6 |  |
| NOC1COC(O)=N1 | 50.3 ± 0.6 | [1,3] shift of a group |
| C/C(=N/C(=O)O)ON | 63.6 ± 2.1 |  |

---

From O=C1SN1C1=CC1=S

| product | barrier (kcal/mol) | kind |
|---|---|---|
| N#CC=C=S.O=C=S | 5.0 ± 0.6 |  |